Computed activation energies (gas phase, electronic energies; closed-shell steps only; machine-learned potential)

Reactant: NC(=O)c1cc(-c2ccco2)n[nH]1
Product: N=C(O)c1cc(-c2ccco2)n[nH]1
Barrier: 46.7 ± 0.9 kcal/mol

Reactant: NC(=O)c1cc(-c2ccco2)n[nH]1
Product: NC(=O)c1cc(-c2ccco2)[nH]n1
Barrier: 52.2 ± 0.9 kcal/mol

Reactant: NC(=O)c1cc(-c2ccco2)n[nH]1
Product: N=C=O.c1coc(-c2cc[nH]n2)c1
Barrier: 79.8 ± 0.9 kcal/mol

Reactant: Sc1ccn[nH]1
Product: Sc1cc[nH]n1
Barrier: 49.9 ± 0.4 kcal/mol

Reactant: Sc1ccn[nH]1
Product: S=C1CC=NN1
Barrier: 56.6 ± 0.4 kcal/mol

Reactant: Sc1ccn[nH]1
Product: SC1C=CN=N1
Barrier: 57.4 ± 0.4 kcal/mol

Reactant: Sc1ccn[nH]1
Product: [SH2+]c1cc[n-]n1
Barrier: 65.5 ± 0.4 kcal/mol

Reactant: Sc1ccn[nH]1
Product: N=C(S)C1C=N1
Barrier: 77.7 ± 2.0 kcal/mol

Reactant: Sc1ccn[nH]1
Product: N=C=CC(=N)S
Barrier: 87.9 ± 0.4 kcal/mol

Reactant: CC(C)c1cc(P(C)C)[nH]n1
Product: CC(C)c1cc(P(C)C)n[nH]1
Barrier: 52.2 ± 0.8 kcal/mol

Reactant: CC(C)c1cc(P(C)C)[nH]n1
Product: CC(C)C1=CC(P(C)C)N=N1
Barrier: 54.0 ± 0.8 kcal/mol

Reactant: COc1cc([N+](=O)[O-])n[nH]1
Product: COc1cc(ON=O)n[nH]1
Barrier: 65.0 ± 0.8 kcal/mol

Reactant: COc1cc([N+](=O)[O-])n[nH]1
Product: COc1cc(=[N+]=O)n([O-])[nH]1
Barrier: 89.3 ± 0.7 kcal/mol

Reactant: C=C(C)c1cc[nH]n1
Product: C=C(C)c1ccn[nH]1
Barrier: 50.8 ± 0.6 kcal/mol

Reactant: C=C(C)c1cc[nH]n1
Product: C=C(C)C1=CCN=N1
Barrier: 54.9 ± 0.6 kcal/mol

Reactant: C=C(C)c1cc[nH]n1
Product: C=C(C)C1=N[NH2+][C-]=C1
Barrier: 88.5 ± 0.6 kcal/mol

Reactant: OB(O)c1cc(O)n[nH]1
Product: O=c1cc(B(O)O)[nH][nH]1
Barrier: 54.9 ± 0.6 kcal/mol

Reactant: OB(O)c1cc(O)n[nH]1
Product: OB(O)c1cc(O)[nH]n1
Barrier: 55.1 ± 0.6 kcal/mol

Reactant: OB(O)c1cc(O)n[nH]1
Product: OB(O)C1C=C(O)N=N1
Barrier: 60.9 ± 0.6 kcal/mol

Reactant: OB(O)c1cc(O)n[nH]1
Product: [O-]C1=N[NH+]=C(B(O)O)C1
Barrier: 80.5 ± 0.6 kcal/mol

Reactant: COC(=O)c1cc(OC(C)=O)[nH]n1
Product: COC(=O)C1=CC(OC(C)=O)N=N1
Barrier: 60.5 ± 0.9 kcal/mol

Reactant: COC(=O)c1cc(OC(C)=O)[nH]n1
Product: C=C=O.COC(=O)c1cc(O)[nH]n1
Barrier: 65.3 ± 0.9 kcal/mol

Reactant: COC(=O)c1cc(OC(C)=O)[nH]n1
Product: CO/C([O-])=C1\C=C([OH+]C(C)=O)N=N1
Barrier: 81.5 ± 0.9 kcal/mol

Reactant: COC(=O)c1cc(OC(C)=O)[nH]n1
Product: C=O.CC(=O)Oc1cc([C]O)n[nH]1
Barrier: 104.8 ± 0.9 kcal/mol

Reactant: CSc1cc[nH]n1
Product: CSc1ccn[nH]1
Barrier: 49.7 ± 0.5 kcal/mol

Reactant: CSc1cc[nH]n1
Product: CSC1=CCN=N1
Barrier: 53.3 ± 0.5 kcal/mol

Reactant: CSc1cc[nH]n1
Product: C[S+]1N=C1/C=C\[NH-]
Barrier: 70.1 ± 0.6 kcal/mol

Reactant: CSc1cc[nH]n1
Product: CSC1=N[NH2+][C-]=C1
Barrier: 86.7 ± 0.5 kcal/mol